[R]CCCBr: computed barriers against R (gas phase, no zero-point energy; closed-shell steps only; lowest routes found; ±1.8 kJ/mol)

R = hydroxy: OCCCBr → CC(Br)CO

| R | barrier relative to R = H (kJ/mol) | reaction energy (kJ/mol) |
|---|---|---|
| formyl | +8 | -3 |
| hydroxy | -21 | -12 |
| ethyl | -3 | -11 |
| hydroxymethyl | -7 | -11 |
| chloro | +21 | -6 |
| acetyl | +4 | -4 |
| carboxymethyl | -8 | -12 |
| cyclopropyl | +8 | -9 |
| H | 0 | -10 |
| methoxy | +8 | -5 |
| fluoromethyl | +17 | -5 |
| carbamoyl | -1 | -4 |
| fluoro | +24 | -6 |
(R = H: 283 kJ/mol)